Computed reactions, easiest found (electronic energies, gas phase; products apart; closed-shell steps only; ±0.03 eV)

reaction, barrier, reaction energy (eV)
C/C=C(/Cl)C(C)(C)CC>>C=C.CCC(Cl)=C(C)C,2.51,0.89
C/C=C(/Cl)C(C)(C)CC>>C.C=C/C(Cl)=C(\C)CC,3.63,0.59
C/C=C(/Cl)C(C)(C)CC>>C.C=C/C(Cl)=C(/C)CC,3.63,0.60
C[C@]12CO[C@H](NO1)N2>>CC1(CO)NC=NO1,1.82,-0.45
C[C@]12CO[C@H](NO1)N2>>CC1(CO)N=CNO1,2.14,-0.15
C[C@]12CO[C@H](NO1)N2>>CC1=NC(NO)OC1,2.31,-0.16
C[C@]12CO[C@H](NO1)N2>>CC1(N)COC=NO1,2.75,-0.34
C[C@]12CO[C@H](NO1)N2>>C=C1COC(NO)N1,3.28,0.26
C[C@]12CO[C@H](NO1)N2>>COC1N=C(C)ON1,3.62,-0.16
C[C@]12CO[C@H](NO1)N2>>C=C1NC(OC)NO1,3.80,0.49
C/C(=C\S/C=C/Cl)CO>>C[C@@]1(CO)[C@H]2S[C@H]2[C@H]1Cl,2.42,-0.01
C/C(=C\S/C=C/Cl)CO>>C=C(C=S)CO.C=CCl,2.48,0.85
C/C(=C\S/C=C/Cl)CO>>C#CS/C=C(\C)CO.Cl,3.31,1.34